Calculated reactions, lowest barriers found (gas phase, no zero-point energy; relative to separate molecules; products apart, ions in contact; closed-shell steps only; machine-learned potential)

reactant: CCc1nsoso1.OOOCS
product: C/C=C1\N=[S+]OSO1.OO.[O-]CS
barrier: 43.4 ± 2.2 kcal/mol
reaction energy: 15.4 ± 2.2 kcal/mol


reactant: C=C(C)C(C=N)CNC
product: C=C=C.CNC/C=C/N
barrier: 63.5 ± 0.6 kcal/mol
reaction energy: 38.9 ± 0.6 kcal/mol

reactant: C=C(C)C(C=N)CNC
product: C=C(C)/C(=C/N)CNC
barrier: 67.4 ± 0.6 kcal/mol
reaction energy: -5.4 ± 0.6 kcal/mol

reactant: C=C(C)C(C=N)CNC
product: C=C(C)/C(=C\N)CNC
barrier: 70.9 ± 0.6 kcal/mol
reaction energy: -1.7 ± 0.6 kcal/mol

reactant: C=C(C)C(C=N)CNC
product: C[C@@H]1CN(C)C[C@H]1C=N
barrier: 98.9 ± 0.6 kcal/mol
reaction energy: -13.6 ± 0.6 kcal/mol


reactant: COCP/C=C/O
product: C=P/C=C/O.CO
barrier: 53.9 ± 0.5 kcal/mol
reaction energy: 10.3 ± 0.5 kcal/mol

reactant: COCP/C=C/O
product: COC/P=C/CO
barrier: 58.0 ± 0.6 kcal/mol
reaction energy: 5.8 ± 0.5 kcal/mol

reactant: COCP/C=C/O
product: COCPCC=O
barrier: 59.2 ± 0.5 kcal/mol
reaction energy: -6.6 ± 0.5 kcal/mol

reactant: COCP/C=C/O
product: C#CPCOC.O
barrier: 80.2 ± 0.5 kcal/mol
reaction energy: 27.4 ± 0.5 kcal/mol


reactant: C=C(O)CCC=O
product: O=C1CCC(O)C1
barrier: 34.3 ± 0.3 kcal/mol
reaction energy: -15.9 ± 0.3 kcal/mol

reactant: C=C(O)CCC=O
product: C=COCC(=C)O
barrier: 54.2 ± 0.3 kcal/mol
reaction energy: 19.8 ± 0.3 kcal/mol

reactant: C=C(O)CCC=O
product: CC(=O)CCC=O
barrier: 58.4 ± 0.3 kcal/mol
reaction energy: -11.4 ± 0.3 kcal/mol

reactant: C=C(O)CCC=O
product: CC1(O)CC=CO1
barrier: 62.8 ± 0.3 kcal/mol
reaction energy: -5.6 ± 0.3 kcal/mol

reactant: C=C(O)CCC=O
product: OC1=CC(O)CC1
barrier: 64.8 ± 0.3 kcal/mol
reaction energy: -5.6 ± 0.3 kcal/mol

reactant: C=C(O)CCC=O
product: O=C1CCCOC1
barrier: 65.6 ± 0.3 kcal/mol
reaction energy: -5.4 ± 0.3 kcal/mol

reactant: C=C(O)CCC=O
product: O=C1CC[CH-][OH+]C1
barrier: 83.2 ± 0.3 kcal/mol
reaction energy: 79.1 ± 0.4 kcal/mol

reactant: C=C(O)CCC=O
product: C=C=O.CCC=O
barrier: 95.1 ± 0.3 kcal/mol
reaction energy: 17.8 ± 0.3 kcal/mol


reactant: CCN(N)N=C=C=S
product: CC[N-]N.N#CC#[S+]
barrier: 15.8 ± 2.1 kcal/mol
reaction energy: 13.2 ± 2.1 kcal/mol

reactant: CCN(N)N=C=C=S
product: CCN([NH-])N=C=C=[SH+]
barrier: 36.0 ± 0.6 kcal/mol
reaction energy: 9.9 ± 0.6 kcal/mol


reactant: CN[C@@H](C)[C@](C)(OC)[C@@H](C)S
product: CC=S.CN[C@@H](C)[C@H](C)OC
barrier: 78.1 ± 0.8 kcal/mol
reaction energy: 19.7 ± 0.8 kcal/mol

reactant: CN[C@@H](C)[C@](C)(OC)[C@@H](C)S
product: C[NH2+][C@@H](C)[C@](C)(OC)[C@@H](C)[S-]
barrier: 90.6 ± 0.8 kcal/mol
reaction energy: 35.7 ± 0.8 kcal/mol